Calculated barriers (electronic energies, gas phase; relative to separate molecules; closed-shell steps only)

**COC/C=C/O.CP(C)C**
1. COC/C=C/O[PH](C)(C)C; activation energy 23.0 ± 0.7 kcal/mol  (addition)

* * *

**CP(C)C.N/C=C/O**
1. C.CP(C)O/C=C/N; activation energy 71.5 ± 0.6 kcal/mol

* * *

**CP(C)C.O/C=C/c1ccco1**
1. C=P(C)(C)C(CO)c1ccco1; activation energy 55.9 ± 2.2 kcal/mol  (addition)
2. CP(C)CC(O)/C=C1\CC=CO1; activation energy 59.3 ± 0.9 kcal/mol  (addition)
3. CP(C)C[C@@H]1C=C[C@@H](/C=C/O)O1; activation energy 70.8 ± 0.8 kcal/mol  (addition)

* * *

**CP(C)C.NC/C=C/O**
1. C.CP(C)O/C=C/CN; activation energy 72.4 ± 0.6 kcal/mol